Easiest reactions found, calculated (electronic energies, gas phase; reactants and products apart; closed-shell steps only)

reactant: C#C[C@@H](S)[C@@H](C)N
product: C=C=CS.CC=N
barrier: 50 ± 1 kcal/mol
reaction energy: 19 ± 1 kcal/mol

reactant: C#C[C@@H](S)[C@@H](C)N
product: C=C1S[C@H]1[C@@H](C)N
barrier: 65 ± 1 kcal/mol
reaction energy: -12 ± 1 kcal/mol

reactant: C#C[C@@H](S)[C@@H](C)N
product: C=C1N[C@H](C)[C@@H]1S
barrier: 74 ± 1 kcal/mol
reaction energy: -10 ± 1 kcal/mol

reactant: C#C[C@@H](S)[C@@H](C)N
product: CC1NC[C-]2[SH+]C21
barrier: 79 ± 2 kcal/mol
reaction energy: 31 ± 1 kcal/mol

reactant: C[C@@H](CO)[C@H]1CO1
product: CC(CO)CC=O
barrier: 62 ± 2 kcal/mol
reaction energy: -22 ± 1 kcal/mol

reactant: C[C@@H](CO)[C@H]1CO1
product: CC(=O)C(C)CO
barrier: 62 ± 2 kcal/mol
reaction energy: -29 ± 1 kcal/mol

reactant: C[C@@H](CO)[C@H]1CO1
product: C/C(=C\CO)CO
barrier: 65 ± 1 kcal/mol
reaction energy: -9 ± 1 kcal/mol

reactant: C[C@@H](CO)[C@H]1CO1
product: C=C(C)C1CO1.O
barrier: 73 ± 1 kcal/mol
reaction energy: 12 ± 1 kcal/mol

reactant: C[C@@H](CO)[C@H]1CO1
product: OC[C@@H]1C[C@@H]1CO
barrier: 75 ± 1 kcal/mol
reaction energy: -5 ± 1 kcal/mol

reactant: C[C@@H](CO)[C@H]1CO1
product: C=O.CCC1CO1
barrier: 94 ± 1 kcal/mol
reaction energy: 21 ± 1 kcal/mol

reactant: C#CC/N=N/C.CS/C(C)=N\O
product: C/N=N/C/C=C/C(C)(N=O)SC
barrier: 40 ± 1 kcal/mol
reaction energy: -23 ± 1 kcal/mol

reactant: CC1=C(C2(C)CO2)CC1
product: C=C(C)C(=C)C1(C)CO1
barrier: 38 ± 1 kcal/mol
reaction energy: -6 ± 1 kcal/mol

reactant: CC1=C(C2(C)CO2)CC1
product: C=C1CC/C1=C(\C)CO
barrier: 44 ± 1 kcal/mol
reaction energy: -9 ± 1 kcal/mol

reactant: CC1=C(C2(C)CO2)CC1
product: C=C(CO)C1=C(C)CC1
barrier: 56 ± 1 kcal/mol
reaction energy: -11 ± 1 kcal/mol

reactant: CC1=C(C2(C)CO2)CC1
product: C/C(C=O)=C1\CCC1C
barrier: 65 ± 2 kcal/mol
reaction energy: -24 ± 1 kcal/mol

reactant: CC1=C(C2(C)CO2)CC1
product: CC1=CC/C1=C(/C)CO
barrier: 66 ± 1 kcal/mol
reaction energy: -9 ± 1 kcal/mol